Calculated relative energies of isomers, kcal/mol (gas phase, electronic energies; best shapes found; ±0.6 kcal/mol)

O=C(CF)/C(Br)=N/O < O=CC(F)/C(Br)=N/O < O/N=C(\Br)C1(F)CO1 < O=N/C(Br)=C(/F)CO
0.0, 3.2, 17.6, 24.5